Calculated reaction energies (electronic energies, gas phase; products apart; closed-shell steps only; machine-learned potential, ±0.6 kcal/mol)

CC1(F)CC(O)=CN1

| product | reaction energy (kcal/mol) |
|---|---|
| Cc1cc(O)c[nH]1.F | -1.7 |
| CC1=NC=C(O)C1.F | 8.8 |
| C=C1CC(O)=CN1.F | 19.2 |
| CC1(F)CC(=O)CN1 | -13.9 |
| C=C(O)[CH-]/[NH+]=C(/C)F | 42.9 |
| CC(C)(F)NC=C=O | 11.2 |
| C.OC1=CN=C(F)C1 | 17.0 |

C=NC[C@@H](C)[C@H](N)ON

| product | reaction energy (kcal/mol) |
|---|---|
| C=NCC(C)C=N.NO | 18.9 |
| C=CC(N)ON.C=NC | 27.0 |
| C=NC/C(C)=C\ON.N | 21.1 |
| C=NCCC.N=CON | 15.5 |

OC1CC=C1CF

| product | reaction energy (kcal/mol) |
|---|---|
| C=C/C(=C/O)CF | -11.4 |
| C=C=CCC=O.F | 7.0 |
| C=C1C=CC1O.F | 11.2 |
| O=CC/C=C/CF | -15.3 |
| FC[C@@]12CC[C@@H]1O2 | 9.0 |
| C/C=C(\C=O)CF | -20.4 |

C=CO/C=C(C)/N=N/C

| product | reaction energy (kcal/mol) |
|---|---|
| C=C(/N=N/C)[C@@H]1O[C@@H]1C | 5.3 |
| CC1=NN(C)C[C@@H]2O[C@H]12 | -10.0 |
| C=COC/C(C)=N\N=C | -3.4 |
| C=C1OC1/C(C)=N\NC | 14.4 |

C=C1N=NC1CC

| product | reaction energy (kcal/mol) |
|---|---|
| C=C=CCC.N#N | -44.6 |
| C=C=N/N=C/CC | -1.2 |
| C=C=N/N=C\CC | 0.5 |
| C=C.C=C1C=NN1 | 30.2 |
| C=C1N=[NH+][C-]1CC | 27.1 |
| CCC1=NN=C1C | 12.8 |

NCCN/C(C=O)=C/Br

| product | reaction energy (kcal/mol) |
|---|---|
| NCCNC1=COC1Br | 28.5 |
| NCC/N=C(\C=O)CBr | 0.4 |
| O=CNCCN/C=C/Br | -10.7 |
| C=N/C(C=O)=C/Br.CN | 28.4 |